Calculated reactions, lowest barriers found (gas phase, electronic energies; reactants and products apart; closed-shell steps only)

[BH3-]O[S+](C)c1ccccc1

| product | reaction energy (eV) | barrier (eV) | kind |
|---|---|---|---|
| BO[S+](C)C1=C[CH-]C=CC1 | 0.29 ± 0.03 | 1.28 ± 0.03 | [1,5] hydrogen shift |

C=NCC(CC)CS

| product | reaction energy (eV) | barrier (eV) | kind |
|---|---|---|---|
| CCC1CNCSC1 | -0.67 ± 0.02 | 1.55 ± 0.03 |  |
| C=NC.CC/C=C/S | 1.05 ± 0.02 | 2.38 ± 0.03 |  |
| C=NC.CC/C=C\S | 1.04 ± 0.02 | 2.59 ± 0.02 |  |
| CCC1CSN(C)C1 | -0.04 ± 0.02 | 3.52 ± 0.02 |  |
| C=NCCCC.C=S | 1.20 ± 0.02 | 3.55 ± 0.02 |  |
| CC[C@H]1CNC[C@@H]1S | -0.51 ± 0.02 | 4.02 ± 0.02 |  |

CC(=C\S)/C(N)=C/O

| product | reaction energy (eV) | barrier (eV) | kind |
|---|---|---|---|
| CC1=C(N)[C@H](O)[C@H]1S | 0.35 ± 0.02 | 1.43 ± 0.02 | ring closure (ring of 4) |
| C[C@]1(CS)C(=N)[C@H]1O | 1.22 ± 0.02 | 2.89 ± 0.03 |  |

OCC1CN1.P

| product | reaction energy (eV) | barrier (eV) | kind |
|---|---|---|---|
| OCC1CN1P.[H][H] | 0.51 ± 0.02 | 2.86 ± 0.02 |  |
| CC(CO)NP | -1.72 ± 0.02 | 2.90 ± 0.09 |  |
| POCC1CN1.[H][H] | 0.46 ± 0.02 | 3.00 ± 0.02 |  |